Calculated relative energies of isomers, kcal/mol (gas phase, no zero-point energy; best shapes found; ±0.6 kcal/mol)

isomer,energy
CCC/C(CC)=N\O,0.0
CCC/C(CC)=[NH+]\[O-],10.3
C/C=C(\CCC)NO,14.8

isomer,energy
N#CCO/C=C/O,0.0
C=C=NC(O)C=O,2.0
O/C=N/C1=COC1,10.2
O[C@H]1N=C2CO[C@@H]21,52.5

isomer,energy
CC1CC(C)C23OP2(F)=C13,0.0
CC#C/C(C(C)C)=[P+](/[O-])F,17.9
CC#CC1(C(C)C)OP1F,19.5
CC#CC(=O)P(F)C(C)C,26.3
C=C=C=C(OPF)C(C)C,33.9

isomer,energy
C=NBC(CC)C(=O)O,0.0
CCC1BN(C)OC1=O,21.4
CCC1=C(O)ON(C)B1,32.4
CN1BC(C=O)CCO1,38.2
CCC(BN(C)O)=C=O,42.4
C=[N+]1[BH2-]C(CC)C(=O)O1,47.1

isomer,energy
Br/C=C1/CCCCO1,0.0
Br/C=C1\CCCCO1,0.3
Br/C=C\C1CCCO1,5.8
Br/C=C/C1CCCO1,6.0
OCCCC=C=CBr,27.9

isomer,energy
CN1CCNC1=O,0.0
CN1CCN=C1O,17.4
CNCCN=C=O,20.7
COC1=NCCN1,23.5
C/N=C/CNC=O,23.7
CN(C=O)CC=N,24.3
C=CN(C)C(=N)O,30.2
OC12CN1CCN2,48.6
CN1[CH-]C[NH2+]C1=O,75.7

isomer,energy
C=C1C(C)=C(Br)OC1N,0.0
CC(=C=CCN)C(=O)Br,12.9
C#CC(C)(CN)C(=O)Br,19.0
C#C/C(C)=C(/Br)OCN,38.0

isomer,energy
COC(=O)CCNC=S,0.0
COC(=S)CCNC=O,9.5
CO[C@]12CCN[C@H](O1)S2,34.1

isomer,energy
C=NN1CN=NNC1,0.0
C=NN1CN=NCN1,9.5
C[N-]N1CN=[N+]=NC1,31.6

isomer,energy
C[C@@H]1CSC[C@]2(C)C[C@H]12,0.0
CC(C)=CC/C(C)=C\S,8.3
C=C(C)[C@H]1C[C@@]1(C)CS,16.4